Computed reactant, transition state and product (gas phase, no zero-point energy; machine-learned potential, ±3 kJ/mol)

CCCOC(=O)/C=C/B(O)O → C=CC.O=C(O)/C=C/B(O)O (loss of propene)

22
reactant, positions in Å
C -1.053 -0.770 -2.431
C -1.184 -0.434 -1.142
C -0.097 0.269 -0.414
O 0.976 0.557 -0.881
O -0.478 0.548 0.842
C 0.505 1.215 1.656
B -2.150 -1.515 -3.273
O -3.413 -1.735 -2.824
O -1.888 -1.985 -4.522
C 1.472 0.229 2.271
C 2.462 0.943 3.181
H -0.104 -0.495 -2.886
H -2.071 -0.654 -0.561
H 1.028 1.949 1.046
H -0.076 1.725 2.422
H -3.577 -1.369 -1.956
H -0.988 -1.823 -4.803
H 2.001 -0.293 1.474
H 0.906 -0.516 2.833
H 3.055 1.664 2.622
H 1.947 1.477 3.981
H 3.147 0.234 3.643

22
transition state, 225 kJ/mol above the reactant
C -0.778 -1.310 -2.026
C -1.261 -0.483 -1.089
C -0.387 0.178 -0.082
O 0.837 -0.151 -0.019
O -0.918 1.047 0.663
C 0.051 1.371 2.375
B -1.657 -1.954 -3.156
O -2.977 -2.238 -2.989
O -1.145 -2.255 -4.378
C 1.281 0.709 2.403
C 2.564 1.506 2.260
H 0.296 -1.479 -1.993
H -2.307 -0.202 -1.037
H -0.002 2.425 2.151
H -0.814 0.959 2.871
H -3.282 -2.065 -2.098
H -0.223 -2.015 -4.465
H 1.138 0.217 1.216
H 1.320 -0.173 3.033
H 2.468 2.239 1.460
H 2.823 2.035 3.177
H 3.396 0.852 2.007

22
product, +49 kJ/mol relative to the reactant
C -1.030 -1.381 -2.032
C -1.738 -0.560 -1.246
C -1.198 0.152 -0.066
O 0.103 -0.082 0.159
O -1.872 0.873 0.631
C 0.591 1.665 2.842
B -1.629 -2.116 -3.287
O -2.960 -2.326 -3.456
O -0.832 -2.584 -4.284
C 1.755 1.011 2.819
C 3.009 1.532 2.196
H 0.018 -1.505 -1.777
H -2.786 -0.346 -1.420
H 0.490 2.646 2.395
H -0.287 1.245 3.308
H -3.488 -2.033 -2.715
H 0.096 -2.402 -4.143
H 0.348 0.409 0.961
H 1.812 0.033 3.284
H 2.851 2.514 1.756
H 3.802 1.610 2.940
H 3.370 0.858 1.417

Changing bonds at start, saddle and product (Å; atoms numbered as listed): O5–C6 1.44, 1.99, 3.40; C10–H18 1.09, 1.29, 2.41; O4–H18 2.70, 1.32, 0.97


C[Si](C)(N=C=S)/N=C\CN → C[Si](C)(N=C=S)NCC=N

21
reactant, positions in Å
C -1.014 0.313 2.681
Si -0.305 -0.153 1.039
C 0.544 -1.794 1.077
N -1.703 -0.251 -0.004
C -2.456 -0.240 -0.920
S -3.437 -0.224 -2.163
N 0.758 1.116 0.580
C 1.344 1.546 -0.447
C 1.296 1.044 -1.869
N 0.570 -0.200 -2.041
H -0.233 0.343 3.441
H -1.780 -0.396 2.999
H -1.467 1.304 2.628
H -0.123 -2.563 1.467
H 0.863 -2.072 0.075
H 1.420 -1.747 1.726
H 2.007 2.415 -0.340
H 0.927 1.874 -2.487
H 2.336 0.898 -2.170
H 0.951 -0.720 -2.817
H -0.404 -0.036 -2.256

21
transition state, 189 kJ/mol above the reactant
C -0.766 0.868 1.562
Si -0.405 -0.388 0.263
C 0.082 -2.087 0.778
N -1.935 -0.601 -0.574
C -2.842 -1.044 -1.206
S -4.054 -1.606 -2.048
N 2.117 0.230 0.676
C 2.057 1.367 0.145
C 1.103 1.544 -1.075
N 0.564 0.175 -1.182
H 0.041 0.909 2.289
H -1.697 0.591 2.058
H -0.905 1.862 1.137
H -0.784 -2.606 1.193
H 0.432 -2.663 -0.080
H 0.882 -2.045 1.512
H 2.593 2.271 0.461
H 0.314 2.272 -0.885
H 1.625 1.811 -1.993
H 1.446 -0.324 -0.729
H 0.223 -0.077 -2.101

21
product, -25 kJ/mol relative to the reactant
C -0.878 0.453 1.707
Si -0.626 -0.585 0.197
C -0.497 -2.398 0.523
N -2.050 -0.350 -0.775
C -2.964 -0.150 -1.508
S -4.183 0.112 -2.476
N 3.138 1.090 0.447
C 2.399 1.763 -0.333
C 1.098 1.299 -0.951
N 0.772 -0.076 -0.635
H -0.049 0.322 2.403
H -1.802 0.175 2.213
H -0.947 1.512 1.458
H -1.421 -2.769 0.968
H -0.330 -2.954 -0.400
H 0.323 -2.615 1.208
H 2.711 2.773 -0.598
H 0.304 1.960 -0.593
H 1.149 1.462 -2.030
H 2.699 0.178 0.595
H 1.246 -0.743 -1.222

Bond lengths, start to saddle to product (Å; atoms in order): Si2–N7 1.72, 2.63, 4.13; N10–H20 1.01, 1.11, 2.30; Si2–N10 3.20, 1.83, 1.70; N7–H20 3.87, 1.65, 1.02